[R]CC#N with isoprene (addition): calculated barriers against R (gas phase, no zero-point energy; relative to separate molecules; lowest routes found; ±3 kJ/mol)

R = methylsulfonyl: C=CC(=C)C.CS(=O)(=O)CC#N → C=CC(=C)CC(=N)CS(C)(=O)=O

| R | barrier (kJ/mol) | reaction energy (kJ/mol) |
|---|---|---|
| bromo | 134 | -42 |
| methylsulfonyl | 140 | -60 |
| chloro | 142 | -46 |
| methyl | 155 | -21 |
| H | 157 | -17 |
| dimethylamino | 158 | -26 |